Calculated reactions, lowest barriers found (gas phase, no zero-point energy; reactants and products apart; closed-shell steps only)

reactant: CC/C=C/C=N
product: CCC1C=CN1
barrier: 201 ± 2 kJ/mol
reaction energy: 87 ± 2 kJ/mol

reactant: CC/C=C/C=N
product: N/C=C\C1CC1
barrier: 254 ± 2 kJ/mol
reaction energy: 49 ± 2 kJ/mol

reactant: CC/C=C/C=N
product: C/C=C\C=C/N
barrier: 274 ± 2 kJ/mol
reaction energy: 4 ± 2 kJ/mol

reactant: CC/C=C/C=N
product: CCC=C=CN
barrier: 295 ± 2 kJ/mol
reaction energy: 79 ± 2 kJ/mol

reactant: CC/C=C/C=N
product: C[C@H]1C[C@@H]1C=N
barrier: 296 ± 9 kJ/mol
reaction energy: 32 ± 2 kJ/mol

reactant: CC/C=C/C=N
product: CCCC1C=N1
barrier: 323 ± 9 kJ/mol
reaction energy: 114 ± 2 kJ/mol

reactant: CC/C=C/C=N
product: C#N.C=CCC
barrier: 329 ± 2 kJ/mol
reaction energy: 58 ± 2 kJ/mol


reactant: C=NPCCN.CB(N)O
product: CB(O)NCNPCCN
barrier: 204 ± 3 kJ/mol
reaction energy: -73 ± 3 kJ/mol

reactant: C=NPCCN.CB(N)O
product: C.NCCP/N=C\B(N)O
barrier: 305 ± 3 kJ/mol
reaction energy: 1 ± 3 kJ/mol


reactant: C=C=NC1(C)BC(=C)P1
product: BC(=C)PC(=C)N=C=C
barrier: 89 ± 3 kJ/mol
reaction energy: 29 ± 3 kJ/mol

reactant: C=C=NC1(C)BC(=C)P1
product: C=C1[BH-]2C(C)=[P+]21.CC#N
barrier: 208 ± 3 kJ/mol
reaction energy: -101 ± 3 kJ/mol


reactant: CC(N)OCCN
product: CC=N.NCCO
barrier: 239 ± 2 kJ/mol
reaction energy: 65 ± 2 kJ/mol

reactant: CC(N)OCCN
product: C=COC(C)N.N
barrier: 305 ± 2 kJ/mol
reaction energy: 47 ± 2 kJ/mol

reactant: CC(N)OCCN
product: C=COCCN.N
barrier: 318 ± 2 kJ/mol
reaction energy: 81 ± 2 kJ/mol

reactant: CC(N)OCCN
product: C=CN.CC(N)O
barrier: 328 ± 2 kJ/mol
reaction energy: 49 ± 2 kJ/mol

reactant: CC(N)OCCN
product: C.N=COCCN
barrier: 389 ± 9 kJ/mol
reaction energy: 40 ± 2 kJ/mol

reactant: CC(N)OCCN
product: CC(=N)OCCN.[H][H]
barrier: 394 ± 2 kJ/mol
reaction energy: 84 ± 2 kJ/mol